Computed barriers for different R in [R]CS(=O)(=O)Cl with hydroxylamine (electronic energies, gas phase; relative to separate molecules; closed-shell steps only; lowest routes found; ±0.03 eV)

R = chloro: NO.O=S(=O)(Cl)CCl → Cl.NOS(=O)(=O)CCl

barrier, eV
NO.O=S(=O)(Cl)CCCl → Cl.NOS(=O)(=O)CCCl: 1.51
NO.O=S(=O)(Cl)CCl → Cl.NOS(=O)(=O)CCl: 1.58
C#CCS(=O)(=O)Cl.NO → C#CCS(=O)(=O)ON.Cl: 1.69
NO.O=S(=O)(Cl)CB(O)O → Cl.NOS(=O)(=O)CB(O)O: 1.70
NO.O=S(=O)(Cl)CBr → Cl.NOS(=O)(=O)CBr: 1.78